Loss of chloromethane, calculated barrier and reaction energy (electronic energies, gas phase; products apart; closed-shell steps only; ±0.03 eV)

barrier, reaction energy in eV
- CO[C@@](C)(N)[C@H](S)CCl → CCl.COC(C)(N)C=S: 3.81, 1.00
- C/C=N/N=C(\CCl)NC → C/C=N/N=C=NC.CCl: 4.48, 1.40
- COC#CCCl → C=C=C=O.CCl: 3.16, -0.07
- CC[C@@](Cl)(C[C@@H](C)S)OC → CCC(=O)CC(C)S.CCl: 2.93, 0.07